[R]COC(=O)OC with silane: computed barriers against R (electronic energies, gas phase; reactants and products apart; lowest routes found; ±3 kJ/mol)

R = ethyl: CCCOC(=O)OC.[SiH4] → CCCO[SiH3].COC=O

| R | barrier (kJ/mol) | reaction energy (kJ/mol) |
|---|---|---|
| trimethylsilyl | 193 | -77 |
| methoxy | 196 | -90 |
| ethyl | 197 | -78 |
| H | 200 | -76 |
| trifluoromethyl | 202 | -86 |
| fluoro | 206 | -91 |
| silyl | 207 | -77 |
| carbamoyl | 207 | -86 |
| methyl | 208 | -78 |
| cyclopropyl | 210 | -79 |
| carboxymethyl | 212 | -80 |
| acetamido | 214 | -80 |
| trifluoromethoxy | 218 | -90 |
| methylthio | 223 | -80 |